Isomers, calculated energies in kJ/mol (gas phase, no zero-point energy; best shapes found)

C[C@H](N)[C@@H](N)CNC=O  0
C[C@@]1(N)[C@H](O)NC[C@@H]1N  13 ± 3
C[C@@](N)(C=O)[C@@H](N)CN  57 ± 3
CC([NH3+])(C=O)[C-](N)CN  307 ± 3

---

CCC1OC=CC1=O  0
C/C=C/C(=O)CC=O  35 ± 2
C=C(C)C(=O)CC=O  36 ± 2
O=CCC1=CCCO1  55 ± 2
O=C/C=C(\O)C1CC1  55 ± 2
O=CCC(=O)C1CC1  66 ± 2
C=C/C=C(\O)CC=O  71 ± 2
O=C(/C=C/O)C1CC1  78 ± 2
O=C/C=C(/O)C1CC1  90 ± 2
OC1CC(=C2CC2)O1  213 ± 2

---

O=C1C=CCC(O)(C(F)F)C1  0
C=CC/C(O)=C/C(=O)C(F)F  65 ± 3
C=CCC(=O)CC(=O)C(F)F  86 ± 3
O=C(CC1C=CCO1)C(F)F  99 ± 3
C=CCC(=O)/C=C(/O)C(F)F  102 ± 3
C=C/C=C(\O)CC(=O)C(F)F  108 ± 3

---

CC(=O)C(C)(C)CC(N)Cl  0
CC(=O)C(N)(Cl)CC(C)C  8 ± 3
CC(C)(C)C(C)(O)C(=N)Cl  40 ± 3
CC1(C)C[C@@](N)(Cl)[C@]1(C)O  47 ± 3
C=C(O)C(N)(Cl)CC(C)C  55 ± 3